Isomers, calculated energies in kcal/mol (electronic energies, gas phase; best shapes found)

C/C=C/C[SiH2]O  0.0
CC1CCO[SiH2]1  0.2 ± 0.4
C/C=C(/C)[SiH2]O  1.7 ± 0.4
C=CC(C)[SiH2]O  3.0 ± 0.4

O=CC=C=CCCBr  0.0
O=CC#CCCCBr  3.7 ± 0.6
OCC#C/C=C\CBr  12.7 ± 0.6
OCC#C/C=C/CBr  13.6 ± 0.6
OC=C=C=CCCBr  18.5 ± 0.6
OCC#C[C@H]1C[C@@H]1Br  23.7 ± 0.6

C=C1CNC(F)C1  0.0
C=C(/C=C/F)CN  17.9 ± 0.5
C=CNCC(=C)F  20.2 ± 0.5
C=C1CNC1CF  30.6 ± 0.5
C[C@]12CN1[C@H]2CF  44.5 ± 0.5

CC(=O)C1=CCCB1  0.0
CC1=C2CCC2BO1  3.7 ± 0.6
C/C(O)=C1/BCC=C1  5.0 ± 0.6
C=C(O)C1=CCCB1  9.6 ± 0.6
C/C(O)=C1/[B+]CC[CH-]1  69.0 ± 2.1

C=CC(=C)C(=O)C(C)C  0.0
C=C[C@]1(C)C[C@H](C)C1=O  2.6 ± 0.4
C=C=C(C)C(=O)C(C)C  7.0 ± 0.4
C#C/C(C)=C(\O)C(C)C  17.0 ± 0.4
C=C1OC(C(C)C)=C1C  21.0 ± 0.4
C=C=C(C)C(O)=C(C)C  21.3 ± 0.4

OC1CN=S=N1  0.0
O/N=C/CN=S  43.6 ± 2.0
CC(N=O)N=S  56.0 ± 2.0
ON1SN2CC12  65.5 ± 0.4